Easiest reactions found, calculated (electronic energies, gas phase; reactants and products apart; closed-shell steps only; from a machine-learned potential)

# C=C(N)[SiH2]C

| product | barrier (kJ/mol) | reaction energy (kJ/mol) |
|---|---|---|
| C[SiH2]C(C)=N | 271 ± 2 | -4 ± 2 |
| C/[SiH]=C(/C)N | 279 ± 2 | 89 ± 1 |
| C=C([NH3+])[SiH-]C | 283 ± 1 | 250 ± 2 |
| C[SiH-]CC=[NH2+] | 286 ± 2 | 135 ± 2 |
| [CH-]=C([NH3+])[SiH2]C | 293 ± 1 | 269 ± 2 |
| C[SiH]1CC1=N.[H][H] | 341 ± 2 | 225 ± 2 |
| C[SiH]1C=C1N.[H][H] | 374 ± 1 | 182 ± 1 |
| C=[SiH]C(=C)N.[H][H] | 381 ± 2 | 232 ± 1 |

* * *

# C=C(C)NCC#CON1CC1

| product | barrier (kJ/mol) | reaction energy (kJ/mol) |
|---|---|---|
| C1=NC1.C=C(C)NCC=C=O | 61 ± 3 | -164 ± 3 |
| C=C(C)NCC(=C=O)N1CC1 | 86 ± 9 | -257 ± 3 |

* * *

# CC[C@@]1(C)N[C@@H]1OCO

| product | barrier (kJ/mol) | reaction energy (kJ/mol) |
|---|---|---|
| C=O.CCC(C)(N)C=O | 160 ± 3 | -8 ± 3 |
| C=O.CC[C@@]1(C)N[C@@H]1O | 209 ± 3 | 67 ± 3 |

* * *

# CC(=S)CC(C)(F)CCl

| product | barrier (kJ/mol) | reaction energy (kJ/mol) |
|---|---|---|
| C/C(S)=C\C(C)(F)CCl | 246 ± 3 | 21 ± 3 |
| C=C(CCl)CC(C)=S.F | 248 ± 3 | 72 ± 3 |
| CC(=S)/C=C(\C)CCl.F | 252 ± 3 | 61 ± 3 |
| CC(=S)C/C(C)=C/Cl.F | 254 ± 3 | 68 ± 3 |
| C=C(S)CC(C)(F)CCl | 257 ± 3 | 14 ± 3 |
| CC(=S)/C=C(/C)CCl.F | 280 ± 3 | 61 ± 3 |

* * *

# C=C(C=C=S)C(O)F

| product | barrier (kJ/mol) | reaction energy (kJ/mol) |
|---|---|---|
| OC(F)C1=CC(=S)C1 | 144 ± 2 | 13 ± 2 |
| C=C1C=C(S)OC1F | 146 ± 2 | -49 ± 2 |
| C=C(C=O)C=C=S.F | 177 ± 2 | 26 ± 2 |
| C/C(C=O)=C/C(F)=S | 229 ± 2 | -47 ± 2 |
| CC(F)(C=O)C=C=S | 230 ± 2 | -4 ± 2 |
| C[C@@]1(C=C=S)O[C@H]1F | 239 ± 2 | 54 ± 2 |
| C=C(C#CS)C(O)F | 244 ± 2 | 55 ± 2 |
| C=C1CC(=S)OC1F | 249 ± 2 | -78 ± 2 |

* * *

# O=C1OO1.O=C=C1CC=N1

| product | barrier (kJ/mol) | reaction energy (kJ/mol) |
|---|---|---|
| O=C1CC=N1.O=C=O.[C-]#[O+] | 20 ± 9 | -511 ± 3 |
| O=C1OOC(=O)C12CC=N2 | 64 ± 3 | -247 ± 3 |